Easiest reactions found, calculated (gas phase, no zero-point energy; relative to separate molecules)

N=CC(O)N=S.SCC1=CCO1

| product | barrier (kJ/mol) | reaction energy (kJ/mol) |
|---|---|---|
| N=C[C@H](O)NS[C@H]1CO/C1=C\S | 10 ± 4 | -182 ± 4 |
| N=C[C@H](O)NS[C@]1(CS)C=CO1 | 85 ± 4 | -154 ± 4 |

---

CC(C)=[BH-]C#[O+].N/N=C1\N=NO1

| product | barrier (kJ/mol) | reaction energy (kJ/mol) |
|---|---|---|
| CC(C)([BH-]=C=O)[N+]1=N/C(=N\N)O1 | 60 ± 9 | 7 ± 9 |